Loss of methane, calculated (gas phase, no zero-point energy; products apart; closed-shell steps only; machine-learned potential)

reaction energy, barrier in kcal/mol
CN[SiH2]SC(C)N | C.CN[SiH2]SC=N | 16 ± 1 | 85 ± 2
CCC(C)=C=C(F)C(C)=N | C.CCC(C)=C=C(F)C#N | 13 ± 1 | 107 ± 1
CCC(C)(O)SC(C)=S | C.CCC(=O)SC(C)=S | 10 ± 1 | 91 ± 1
CCC(CS)OC | C.CCC(S)C=O | 0 ± 1 | 97 ± 1